Calculated reactions, lowest barriers found (gas phase, electronic energies; products apart; from a machine-learned potential)

reaction, reaction energy, barrier (kcal/mol)
O=C(O)CCSSCOC(F)(F)F>>O=C(O)CCSCSOC(F)(F)F  15.9 ± 0.9  54.4 ± 0.9
O=C(O)CCSSCOC(F)(F)F>>FC(F)(F)OC=S.O=C(O)CCS  23.7 ± 0.9  67.7 ± 2.2
O=C(O)CCSSCOC(F)(F)F>>C=CC(=O)O.FC(F)(F)OCSS  25.6 ± 0.9  72.5 ± 0.9
O=C(O)CCSSCOC(F)(F)F>>FC(F)(F)OCS.O=C(O)CC=S  30.2 ± 0.9  77.6 ± 0.9
O=C(O)CCSSCOC(F)(F)F>>OC(O)=CCSSCOC(F)(F)F  23.4 ± 0.9  78.8 ± 0.9
O=C(O)CCSSCOC(F)(F)F>>O.O=C=CCSSCOC(F)(F)F  37.5 ± 0.9  82.7 ± 0.9
O=C(O)CCSSCOC(F)(F)F>>CCSSCOC(F)(F)F.O=C=O  -4.0 ± 0.9  83.7 ± 0.9